Loss of chloride, calculated barrier and reaction energy (electronic energies, gas phase; products in contact; closed-shell steps only)

barrier, reaction energy in kJ/mol
O=C([O-])Cc1ccc(Cl)cc1 → C#C/C=C\C1=COC(=O)C1.[Cl-]: 390 ± 3, 203 ± 3
O=C([O-])CCCl → O=C1CCO1.[Cl-]: 68 ± 2, 9 ± 2
O=C([O-])CCl → O=C1CO1.[Cl-]: 99 ± 2, 94 ± 2
CNC(Cl)(CO)CC#N → C/N=C(\CO)CC#[NH+].[Cl-]: 262 ± 3, 214 ± 3
O=C([O-])CCCl → C=CC(=O)O.[Cl-]: 198 ± 2, -64 ± 2